Computed reactions and their energies (electronic energies, gas phase; reactants and products apart; closed-shell steps only; machine-learned potential)

F/C(OCBr)=C1\C=CC1
  C=CC=C=C(F)OCBr   energy change +0.42 ± 0.03 eV
  F[C@@]1(C2=CCC2)O[C@@H]1Br   energy change +0.03 ± 0.03 eV
  F[C@@]1(OCBr)[C@@H]2C=C[C@@H]21   energy change +0.88 ± 0.03 eV
  FC(OCBr)C1=CC=C1   energy change +1.36 ± 0.03 eV
  FC1=C(OCBr)CC=C1   energy change -1.00 ± 0.03 eV

---

C=C=CCC/C(C)=N\C
  C=C=CCCC(=C)NC   energy change +0.10 ± 0.03 eV

---

CC1=CCC1N=O
  C=C/C(C)=C\N=O   energy change -0.53 ± 0.02 eV
  C=C=CC/C=N/O   energy change -0.30 ± 0.02 eV
  C[C@@]12C=C[C@@H]1N2O   energy change +0.90 ± 0.02 eV

---

BC[C@@H](O)[C@](C)(Cl)[C@H](N)Br
  [BH3-]CC(=[OH+])[C@](C)(Cl)[C@H](N)Br   energy change +1.07 ± 0.03 eV
  BC[C@@H](O)C(=C)[C@H](N)Br.Cl   energy change +0.91 ± 0.03 eV
  BCC(O)/C(C)=C(\N)Br.Cl   energy change +0.93 ± 0.03 eV

---

C[C@@H](N[SiH3])[C@@H](CN)CCN
  C=C[C@H](CN)[C@@H](C)N[SiH3].N   energy change +0.59 ± 0.03 eV
  C/C=C(\CN)CCN.N[SiH3]   energy change +0.58 ± 0.03 eV
  C=N.CC(CCCN)N[SiH3]   energy change +0.91 ± 0.03 eV

---

CC(C)=CN=N.O=c1[nH]c(F)no1
  CC(C)=CN=N.Oc1nc(F)no1   energy change +0.20 ± 0.04 eV
  CC(C)=CN1NC(=O)ON1C(=N)F   energy change +0.53 ± 0.04 eV
  C=C(C)CN=N.Oc1nc(F)no1   energy change +0.49 ± 0.04 eV

---

C=C1CCC(OC)O1
  CO/C=C/CC(C)=O   energy change +0.18 ± 0.01 eV
  C=C(CCC=O)OC   energy change +0.28 ± 0.01 eV
  C=CCCC(=O)OC   energy change -0.51 ± 0.01 eV
  C#CCCC(O)OC   energy change +1.16 ± 0.01 eV
  C=C=CCC(O)OC   energy change +1.15 ± 0.01 eV

---

O[C@@H]1N[C@H]2CS[C@@H]1C2
  N[C@H]1CS[C@@H](C=O)C1   energy change +0.18 ± 0.02 eV
  C1=N[C@H]2CS[C@@H]1C2.O   energy change +0.58 ± 0.02 eV
  O[C@@H]1[NH2+][C@H]2[CH-]S[C@@H]1C2   energy change +2.93 ± 0.02 eV
  O=CNC1CCSC1   energy change -0.42 ± 0.02 eV